Computed reactions, easiest found (electronic energies, gas phase; products apart)

reactant: CC1(F)NCN1N=O
product: C/C(F)=[NH+]\C/N=N\[O-]
barrier: 1.51 ± 0.02 eV
reaction energy: +1.16 ± 0.02 eV

reactant: CC1(F)NCN1N=O
product: C/C(F)=N/C/N=N\O
barrier: 1.61 ± 0.03 eV
reaction energy: -0.48 ± 0.02 eV

reactant: CC1(F)NCN1N=O
product: C=[NH+]C(C)(F)/N=N/[O-]
barrier: 1.69 ± 0.02 eV
reaction energy: +1.20 ± 0.02 eV

reactant: CC1(F)NCN1N=O
product: CC1=NCN1N=O.F
barrier: 1.80 ± 0.02 eV
reaction energy: +0.57 ± 0.02 eV

reactant: CC1(F)NCN1N=O
product: C=C(F)NC/N=N/O
barrier: 2.06 ± 0.02 eV
reaction energy: -0.11 ± 0.02 eV

reactant: CC1(F)NCN1N=O
product: C/C(F)=N\CNN=O
barrier: 2.86 ± 0.02 eV
reaction energy: -0.48 ± 0.02 eV

reactant: CC1(F)NCN1N=O
product: C=NC(C)(F)NN=O
barrier: 2.96 ± 0.03 eV
reaction energy: -0.32 ± 0.02 eV


reactant: C[C@H]1C[C@@H](S)O[C@H]1S
product: C[C@H](C=S)C[C@H](O)S
barrier: 1.63 ± 0.02 eV
reaction energy: +0.44 ± 0.02 eV

reactant: C[C@H]1C[C@@H](S)O[C@H]1S
product: C[C@@H](CC=S)[C@@H](O)S
barrier: 1.74 ± 0.02 eV
reaction energy: +0.45 ± 0.02 eV

reactant: C[C@H]1C[C@@H](S)O[C@H]1S
product: CC(C)C(S)OC=S
barrier: 3.49 ± 0.02 eV
reaction energy: +0.16 ± 0.03 eV


reactant: C/C(F)=C1/C2=C=C=CN21
product: CC(F)=C=C1C#CC=N1
barrier: 0.14 ± 0.09 eV
reaction energy: -1.80 ± 0.09 eV